Computed reactions, easiest found (electronic energies, gas phase; products apart; machine-learned potential, ±1.8 kJ/mol)

Reactions of NC(O)/C=C/[SiH3]

| product | barrier (kJ/mol) | reaction energy (kJ/mol) | kind |
|---|---|---|---|
| N.O=C/C=C/[SiH3] | 172 | +33 | loss of ammonia |
| N=C/C=C/[SiH3].O | 221 | +43 | loss of water |
| N/C=C\C(O)[SiH3] | 260 | +18 | [1,3] shift of a group |
| NC=C=C[SiH3].O | 283 | +108 | loss of water |
| C=C[SiH3].NC=O | 317 | +5 |  |
| O[C@@H]1N[C@H]1C[SiH3] | 325 | +55 |  |


Reactions of BC1(C)NOCN1C

| product | barrier (kJ/mol) | reaction energy (kJ/mol) | kind |
|---|---|---|---|
| BOCN(C)C(C)=N | 80 | -331 |  |
| C[NH+]1CONC12[BH2-]C2 | 233 | +106 |  |